Calculated relative energies of isomers, kcal/mol (electronic energies, gas phase; best shapes found; ±0.7 kcal/mol)

| isomer | energy |
|---|---|
| COC(N)(NO)C(C)=O | 0.0 |
| CO[C@]1(N)NO[C@@]1(C)O | 8.5 |
| C=C(O)C(N)(NO)OC | 12.1 |
| COC([NH3+])([N-]O)C(C)=O | 32.9 |

---

| isomer | energy |
|---|---|
| CO/N=C(/C)C(S)CO | 0.0 |
| CON[C@]1(C)S[C@@H]1CO | 11.5 |
| C=C(NOC)C(S)CO | 16.1 |

---

| isomer | energy |
|---|---|
| CN1C=NCN=C1 | 0.0 |
| CN1C=NC=NC1 | 1.1 |
| CN1[C@H]2N=CN[C@H]21 | 20.3 |

---

| isomer | energy |
|---|---|
| CC(=O)C1(C)CSC(F)=N1 | 0.0 |
| CC(=O)C(C)(CF)N=C=S | 5.8 |
| CC(=O)/C(C)=C\N=C(\F)S | 18.2 |
| C=C(C/N=C(/F)S)C(C)=O | 21.6 |
| C=C(C/N=C(\F)S)C(C)=O | 21.8 |
| CC(=O)C1(C)CN1C(F)=S | 28.5 |